Calculated reactions (gas phase, no zero-point energy; closed-shell steps only)

Reactions of CC1(C)C=CC(Br)(Br)C1

| product | barrier (kcal/mol) |
|---|---|
| CC1(C)CC(Br)=CC1Br | 38.1 ± 2.1 |
| Br.CC1(C)C=CC(Br)=C1 | 39.1 ± 0.7 |
| C[C@]12C[C@H]1CC(Br)(Br)C2 | 86.6 ± 0.7 |
| C=C(C)/C=C\C(C)(Br)Br | 105.5 ± 0.7 |

---

Reactions of C/N=C\C(=O)C(C)=O

| product | barrier (kcal/mol) |
|---|---|
| C=N/C=C(\O)C(C)=O | 31.4 ± 0.6 |
| C=NC=C=O.CC=O | 66.5 ± 0.6 |
| C=N[C@H]1O[C@H](C)C1=O | 69.9 ± 0.6 |

---

Reactions of C/C([O-])=C1\C(=O)OC(=O)C1N

| product | barrier (kcal/mol) |
|---|---|
| C/C(O)=C1\C(=O)OC([O-])=C1N | 68.0 ± 0.8 |

---

Reactions of OC1(C#CCl)CCS1

| product | barrier (kcal/mol) |
|---|---|
| OC1=C([C]Cl)SCC1 | 32.0 ± 0.6 |
| O=C(C#CCl)CCS | 35.7 ± 0.6 |
| OC1=C=C(Cl)SCC1 | 41.4 ± 0.6 |
| OC(=C=CCl)CC=S | 55.2 ± 0.6 |
| C#CCl.O=C1CCS1 | 65.0 ± 0.6 |
| CCSC(=O)C#CCl | 84.2 ± 0.6 |

---

Reactions of O=NCSCCCF

| product | barrier (kcal/mol) |
|---|---|
| C=NO.FCCC=S | 34.5 ± 0.6 |
| O/N=C/SCCCF | 60.6 ± 0.6 |
| C=CCSCN=O.F | 64.3 ± 0.6 |
| C=CCF.O=NCS | 76.9 ± 0.6 |

---

Reactions of C=NC(=C)N(C)C(C)=S

| product | barrier (kcal/mol) |
|---|---|
| C=C=NCS/C(C)=N/C | 31.1 ± 0.7 |
| CC(=S)N(C)C1=NCC1 | 35.1 ± 0.6 |
| C=NC1(C)CC(=S)N1C | 61.5 ± 2.1 |
| C=C=NC.C=NC(C)=S | 63.4 ± 0.7 |

---

Reactions of N[C@]1(OCCl)ON[C@H]1CC=O

| product | barrier (kcal/mol) |
|---|---|
| N=CCC=O.NC(=O)OCCl | 46.4 ± 2.2 |
| N=C(OCCl)C(CC=O)NO | 46.7 ± 0.8 |
| C=CO.NC1(OCCl)C=NO1 | 50.3 ± 0.8 |
| N[C@]1(OCCl)ON[C@H]1/C=C/O | 70.2 ± 0.8 |

---

Reactions of C#C[C@]1(C(=C)C)C[C@H]1C

| product | barrier (kcal/mol) |
|---|---|
| C#CC(CC=C)=C(C)C | 35.4 ± 0.4 |
| C#CC.C=C=C1CC1C | 84.8 ± 0.4 |